Lowest calculated barriers found (gas phase, electronic energies; products apart; machine-learned potential)

reaction, reaction energy, barrier (kJ/mol)
CC1=CN1OC(=O)F -> CC1(OC(=O)F)C=N1 | -207 ± 2 | 5 ± 2
CC1=CN1OC(=O)F -> C=C1C=N1.O=C(O)F | -88 ± 2 | 15 ± 2
C/N=C1\[SiH2]C1C -> C=N/C([SiH3])=C\C | -76 ± 2 | 139 ± 2
C/N=C1\[SiH2]C1C -> C=N/C([SiH3])=C/C | -70 ± 2 | 150 ± 9
CC#CPCCC -> C=CC.CC=C=P | +109 ± 2 | 214 ± 2
CC#CPCCC -> CCCP1C=C1C | +15 ± 2 | 233 ± 9
CC#CPCCC -> CC=C=PCCC | -1 ± 2 | 266 ± 2
CC#CPCCC -> CCCC(C)=C=P | -1 ± 2 | 288 ± 9
CC(C)(F)SC(=O)F -> C=C(C)F.OC(F)=S | +133 ± 2 | 207 ± 2
CC(C)(F)SC(=O)F -> CC(C)=S.O=C(F)F | +74 ± 2 | 241 ± 2
CC(C)(F)SC(=O)F -> CC(C)(F)OC(F)=S | +52 ± 2 | 244 ± 2
CC(C)(F)SC(=O)F -> CC(C)(F)C(=O)SF | +81 ± 2 | 247 ± 2
CC(C)(F)SC(=O)F -> C=C(C)F.O=C(F)S | +97 ± 2 | 264 ± 2
CC(C)(F)SC(=O)F -> CC(C)(F)F.O=C=S | -47 ± 2 | 266 ± 2
CC(C)(F)SC(=O)F -> C=C(C)SC(=O)F.F | +60 ± 2 | 268 ± 2
CC(C)(F)SC(=O)F -> CC1(F)CC(=O)S1.F | +50 ± 2 | 330 ± 2
CC/C=C/N1CPCC1S -> CC/C=C/[NH+]1CPCC1[S-] | +98 ± 3 | 138 ± 3
CC/C=C/N1CPCC1S -> CCC/C=[N+]1\CPCC1[S-] | +57 ± 3 | 159 ± 3
C=N/C(C)=C(/CC)CCO -> CCC1(CCO)CN=C1C | +13 ± 3 | 188 ± 3
C=N/C(C)=C(/CC)CCO -> C=NC(C)C(=C)CC.C=O | +103 ± 3 | 228 ± 3
C=N/C(C)=C(/CC)CCO -> CCC(=C\CO)/C(C)=N/C | +1 ± 3 | 305 ± 3
C=N/C(C)=C(/CC)CCO -> CC[C@H]1C[C@@H](O)CN=C1C | -90 ± 3 | 357 ± 3